Easiest reactions found, calculated (gas phase, no zero-point energy; reactants and products apart; closed-shell steps only)

reaction, barrier, reaction energy (kcal/mol)
CCP1=CC=1CF>>C=C.FCC1=PC1,42.8 ± 0.5,23.4 ± 0.5
CCP1=CC=1CF>>C=C.FCC1C=P1,43.2 ± 0.5,24.5 ± 0.5
CCP1=CC=1CF>>C=C=CP(F)CC,48.7 ± 0.5,-30.1 ± 0.5
CCP1=CC=1CF>>CCPC#CCF,51.5 ± 2.1,-2.0 ± 0.5
CCP1=CC=1CF>>C=C(CF)/P=C/C,56.5 ± 2.1,-13.3 ± 0.5
CCP1=CC=1CF>>C=C.FCC1=[PH]=C1,60.9 ± 0.5,30.8 ± 0.5
CCP1=CC=1CF>>CC.F/C=C1C=P\1,77.1 ± 0.5,25.7 ± 0.5
CC#CNSC.CN(O)C1CN1>>CSN[C][C@H](C)ON(C)[C@@H]1CN1,41.1 ± 0.8,1.7 ± 0.8
CC#CNSC.CN(O)C1CN1>>C/C=C(\NSC)ON(C)C1CN1,46.7 ± 0.8,-36.1 ± 0.8
N=C(O)CO.OC1C=C1CBr>>O=C(CO)N[C@]1(CBr)C[C@H]1O,18.8 ± 0.8,-55.3 ± 0.8
N=C(O)CO.OC1C=C1CBr>>N[C@](O)(CO)[C@H]1C(O)=C1CBr,38.6 ± 0.8,-20.4 ± 0.8
N=C(O)CO.OC1C=C1CBr>>N=C(O)CO[C@]1(CBr)C[C@H]1O,44.5 ± 0.8,-37.1 ± 0.8
N=C(O)CO.OC1C=C1CBr>>N[C@](O)(CO)[C@@]1(CBr)C=C1O,48.2 ± 0.8,-14.7 ± 0.8
C=C1C=C(C(Cl)OCC)S1>>C=C=CC(=S)C(Cl)OCC,34.8 ± 0.7,11.7 ± 0.7
C=C1C=C(C(Cl)OCC)S1>>CCO/C(Cl)=C1/C=C(C)S1,81.0 ± 0.7,-2.8 ± 0.7
C=C1C=C(C(Cl)OCC)S1>>C#CC(Cl)OCC.C=C=S,100.6 ± 2.1,43.6 ± 0.7
O[C@H]1CCC(=S)[C@@H]1S>>O[C@H]1CC[C@]2(S)S[C@H]12,31.7 ± 0.6,0.4 ± 0.6
O[C@H]1CCC(=S)[C@@H]1S>>O=CCC/C(S)=C\S,43.8 ± 0.6,10.6 ± 0.6
O[C@H]1CCC(=S)[C@@H]1S>>O.S=C1CCC=C1S,56.5 ± 0.6,2.4 ± 0.6
O[C@H]1CCC(=S)[C@@H]1S>>O[C@H]1CC=C(S)[C@@H]1S,57.9 ± 0.6,2.0 ± 0.6
O[C@H]1CCC(=S)[C@@H]1S>>OC1CCC(S)=C1S,63.3 ± 0.6,-1.7 ± 0.6
O[C@H]1CCC(=S)[C@@H]1S>>S[C@@H]1[C@@H]2CC[C@@]1(S)O2,63.8 ± 0.6,19.4 ± 0.6
C=C(CO)CCO>>C=C(C)CO.C=O,45.9 ± 0.3,20.2 ± 0.3
C=C(CO)CCO>>C=CC(=C)CO.O,66.4 ± 0.3,11.3 ± 0.3
C=C(CO)CCO>>CC1(CO)CCO1,68.8 ± 0.3,4.8 ± 0.3
C=C(CO)CCO>>CC1(CCO)CO1,70.1 ± 0.3,9.3 ± 0.3
C=C(CO)CCO>>OCC1CCOC1,79.3 ± 0.3,-5.6 ± 0.3
C=C(CO)CCO>>C=CCCO.C=O,94.0 ± 0.3,22.0 ± 0.3
C/N=C1\SCC1C>>C=CC.CN=C=S,58.7 ± 0.5,14.0 ± 0.5
C/N=C1\SCC1C>>C/N=C/C(C)C=S,74.7 ± 0.5,12.9 ± 0.5
C/N=C1\SCC1C>>CNC1=C(C)CS1,84.4 ± 0.5,12.8 ± 0.5
C/C=C/C(P)CCC>>C/C=C/C=P.CCC,87.0 ± 0.6,16.2 ± 0.6
C/C=C/C(P)CCC>>C[C@H]1CCC[C@@H](P)C1,101.7 ± 0.6,-21.2 ± 0.6
C/C=C/C(P)CCC>>C[C@H]1C[C@@H](P)C[C@H]1C,101.9 ± 0.6,-14.7 ± 0.6
O=C1CNSN1.[C-]#[N+]C(=O)C=N>>[C-]#[N+]C(O)(C=N)N1SNCC1=O,37.7 ± 0.8,-13.6 ± 0.8
O=C1CNSN1.[C-]#[N+]C(=O)C=N>>N=C/C(O)=N/[C]N1CC(=O)NS1,38.4 ± 0.8,-4.0 ± 0.8
O=C1CNSN1.[C-]#[N+]C(=O)C=N>>N=CC1=N[C]OC2(CNSN2)O1,45.3 ± 0.9,25.8 ± 0.8
C/C=C(\Br)C(O)/N=C\O>>C/C=C(Br)/C=N/C=O.O,22.3 ± 0.6,8.7 ± 0.6
C/C=C(\Br)C(O)/N=C\O>>C/C=C(\Br)C=O.N=CO,42.2 ± 0.7,10.0 ± 0.6
C/C=C(\Br)C(O)/N=C\O>>C/C=C\Br.O=C/N=C/O,47.4 ± 0.6,11.2 ± 0.6
C/C=C(\Br)C(O)/N=C\O>>CC[C@]1(Br)OC=N[C@@H]1O,53.6 ± 0.6,-11.9 ± 0.6
C/C=C(\Br)C(O)/N=C\O>>C/C=C\Br.O=C/N=C\O,76.9 ± 0.6,7.7 ± 0.6
C/C=C(\Br)C(O)/N=C\O>>C=C[C@]1(Br)[C@H](O)N1CO,81.1 ± 0.6,28.9 ± 0.6
C=CC(CNC)/C(C)=C/C>>CNCC1=CC[C@H](C)[C@@H]1C,70.8 ± 0.7,-18.7 ± 0.7
C=CC(CNC)/C(C)=C/C>>C=C/C(CNC)=C(\C)CC,79.1 ± 0.7,-2.0 ± 0.7
CCC(F)(C#CF)C(=N)N>>CCC1(F)[C-]=C(F)[NH2+]C1=N,36.8 ± 0.7,29.0 ± 0.7
CCC(F)(C#CF)C(=N)N>>CCC(=C=C(F)F)C(=N)N,55.8 ± 0.7,-16.8 ± 0.7
CCC(F)(C#CF)C(=N)N>>C=C.NC(N)=C(F)C#CF,61.8 ± 0.7,34.1 ± 0.7
CCC(F)(C#CF)C(=N)N>>CCC(F)(C#N)C#CF.N,67.2 ± 0.7,16.9 ± 0.7
CCC(F)(C#CF)C(=N)N>>CCC(F)C#CF.N=C=N,96.3 ± 0.7,23.0 ± 0.7